Lowest calculated barriers found (electronic energies, gas phase; products apart; from a machine-learned potential)

Start: O=C=NC1(CO)CO1
- O=C1N=C(CO)CO1: energy change -25 ± 1 kcal/mol, Ea = 39 ± 1 kcal/mol
- O=C=NC(C=O)CO: energy change -17 ± 1 kcal/mol, Ea = 52 ± 2 kcal/mol
- O=C/N=C(\C=O)CO: energy change +2 ± 1 kcal/mol, Ea = 53 ± 1 kcal/mol
- OC1=NC2(CO1)CO2: energy change 0 ± 1 kcal/mol, Ea = 55 ± 1 kcal/mol
- O=C1COC(CO)=N1: energy change -22 ± 1 kcal/mol, Ea = 60 ± 1 kcal/mol
- O=C=N/C(=C\O)CO: energy change -15 ± 1 kcal/mol, Ea = 60 ± 1 kcal/mol
- N#COCC(=O)CO: energy change +9 ± 1 kcal/mol, Ea = 63 ± 1 kcal/mol
- O=C1NC2(CO1)CO2: energy change -15 ± 1 kcal/mol, Ea = 68 ± 1 kcal/mol
- N#CO.O/C=C1/CO1: energy change +55 ± 1 kcal/mol, Ea = 72 ± 1 kcal/mol